Lowest calculated barriers found (gas phase, electronic energies; reactants and products apart; closed-shell steps only; machine-learned potential)

reaction, barrier, reaction energy (kcal/mol)
CCC(=S)/C=C(/C)Cl>>CCC1=CC(C)(Cl)S1  36.2 ± 0.6  2.8 ± 0.6
CCC(=S)/C=C(/C)Cl>>CCC(S)=C=C(C)Cl  56.8 ± 0.6  15.9 ± 0.6
CCC(=S)/C=C(/C)Cl>>C=C(Cl)/C=C(/S)CC  64.5 ± 0.6  6.3 ± 0.6
CCC(=S)/C=C(/C)Cl>>CCC1=C(C(C)Cl)S1  64.8 ± 0.6  28.6 ± 0.6
CCC(=S)/C=C(/C)Cl>>CC1=CC(=S)CC1.Cl  72.4 ± 0.6  -6.9 ± 0.6
CCC(=S)/C=C(/C)Cl>>C=C=CC(=S)CC.Cl  72.7 ± 0.6  28.6 ± 0.6
CC#CC#CBr.CC1(S)SC1=S>>CC1=C=C=C(Br)[C@@]2(S1)S[C@]2(C)S  28.8 ± 0.8  -12.5 ± 0.9
CO[C@@](C)(N)[C@@H]([SiH3])CCl>>CC(=N)C([SiH3])CCl.CO  55.2 ± 0.6  12.7 ± 0.6
CO[C@@](C)(N)[C@@H]([SiH3])CCl>>C/C(N)=C(\[SiH3])CCl.CO  56.0 ± 0.6  11.4 ± 0.6
CO[C@@](C)(N)[C@@H]([SiH3])CCl>>C=C([SiH3])C(C)(N)OC.Cl  61.1 ± 0.6  16.8 ± 0.6
CO[C@@](C)(N)[C@@H]([SiH3])CCl>>CO/C(C)=C(\[SiH3])CCl.N  67.8 ± 0.6  15.6 ± 0.6
CO[C@@](C)(N)[C@@H]([SiH3])CCl>>C=C(OC)C([SiH3])CCl.N  73.5 ± 0.6  15.4 ± 0.6
CO[C@@](C)(N)[C@@H]([SiH3])CCl>>CO[C@@](C)(N)C[C@@H]([SiH3])Cl  86.4 ± 0.6  -0.3 ± 0.6
CC1=CCOC(=C=O)/C1=C\O>>CC1=CCOC(C=O)=C1C=O  22.0 ± 0.5  -17.2 ± 0.5
CC1=CCOC(=C=O)/C1=C\O>>CC1=CCOC=C1C=O.[C-]#[O+]  33.1 ± 0.4  -19.4 ± 0.5
C=CCC(=O)C(C)=O>>CC1(O)CC=CC1=O  51.6 ± 0.3  -13.8 ± 0.3
C=CCC(=O)C(C)=O>>C=C1OC(C)CC1=O  54.5 ± 0.3  -5.3 ± 0.3
C=CCC(=O)C(C)=O>>C=C/C=C1/OC1(C)O  57.1 ± 0.3  29.9 ± 0.3
C=CCC(=O)C(C)=O>>C=CC(C=O)C(C)=O  63.2 ± 0.3  3.2 ± 0.3
C=CCC(=O)C(C)=O>>C=C1OCCCC1=O  63.8 ± 0.3  -0.6 ± 0.3
C=CCC(=O)C(C)=O>>C=C/C=C(\O)C(C)=O  69.6 ± 0.3  2.2 ± 0.3
C=CCC(=O)C(C)=O>>C=CCC(=O)C(=C)O  71.0 ± 0.3  4.5 ± 0.3
CS(=O)(=O)CC(=O)C(=O)CS(C)(=O)=O>>C=S1(=O)CC(=O)C(O)(CS(C)(=O)=O)O1  49.5 ± 1.0  42.9 ± 1.0
CS(=O)(=O)CC(=O)C(=O)CS(C)(=O)=O>>CS(=O)(=O)CC1(O)OS(C)(=O)=CC1=O  50.7 ± 1.0  22.8 ± 1.0
CS(=O)(=O)CC(=O)C(=O)CS(C)(=O)=O>>C=S(C)(=O)OC(=O)C(=O)CS(C)(=O)=O  55.5 ± 1.0  41.6 ± 1.0
CS(=O)(=O)CC(=O)C(=O)CS(C)(=O)=O>>CS(=O)(=O)CC(=O)C(=O)C=S(C)(=O)O  58.0 ± 1.0  32.8 ± 1.0
CS(=O)(=O)CC(=O)C(=O)CS(C)(=O)=O>>C=S(=O)(O)CC(=O)C(=O)CS(C)(=O)=O  65.9 ± 1.0  48.0 ± 1.0
N#Cc1ccc(CC(=O)C(=O)CBr)cc1>>N#CC1=C[C@@H]2OC(C(=O)CBr)=C[C@H]2C=C1  88.8 ± 2.3  42.0 ± 1.1
Nc1ccc(CC(=O)C(=O)CBr)cc1>>Nc1ccc(/C=C2/OC2(O)CBr)cc1  61.9 ± 1.0  30.4 ± 1.0
Nc1ccc(CC(=O)C(=O)CBr)cc1>>NC1=C[C@@H]2O[C@@]3(CBr)C(=O)CC2=C[C@@H]13  78.0 ± 1.0  68.7 ± 1.0